Isomers by computed energy, kcal/mol (gas phase, electronic energies; best shapes found; ±0.6 kcal/mol)

| isomer | energy |
|---|---|
| CCC1(F)SCC=C1C | 0.0 |
| CCC1=C(C)C(F)CS1 | 1.1 |
| CCC(=S)/C(C)=C(\C)F | 16.3 |
| C=C(F)C(C)C(=S)CC | 20.8 |
| CCC(=S)/C(C)=C\CF | 22.4 |
| CCC(=S)[C@@]1(C)C[C@H]1F | 31.0 |
| CCC1=C(C)[C-](F)C[SH+]1 | 64.3 |

---

| isomer | energy |
|---|---|
| CCN=C=CSC[SiH](C)F | 0.0 |
| CCN1C=C(F)SC[SiH]1C | 10.9 |
| CCN=C=C(F)S[SiH](C)C | 34.7 |
| CCN=C=C(F)SC[SiH2]C | 60.6 |

---

| isomer | energy |
|---|---|
| CC[C@@H](N)[C@H](N)CC | 0.0 |
| CC[C@@H](N)[C@@H](C)CN | 2.4 |
| CC[C-](N)C([NH3+])CC | 68.1 |

---

| isomer | energy |
|---|---|
| SC1CCP/C(=P/Cl)O1 | 0.0 |
| SC1CCP=C(PCl)O1 | 0.4 |
| PC1=C(PCl)OC(S)C1 | 7.4 |
| S[C@@H]1C[C@H]2P[C@@]2(PCl)O1 | 8.7 |
| O[C@H](S)C[C@H]1P/C1=P\Cl | 13.9 |
| O[C@]1(PCl)P[C@@H]1CC=S | 16.7 |
| O[C@H](S)C[C@H]1P=C1PCl | 21.4 |

---

| isomer | energy |
|---|---|
| CC1(C)CCOP1 | 0.0 |
| CCC(C)(C)P=O | 0.5 |
| C=CC(C)(C)PO | 9.0 |
| CCOP=C(C)C | 11.4 |
| CC(C)(P)CC=O | 19.2 |
| CC12CCO[PH2]1C2 | 49.8 |

---

| isomer | energy |
|---|---|
| C[C@@H]1CC[C@@H]2N[C@]2(C)C1 | 0.0 |
| CCCC1(C)C=CCN1 | 0.5 |
| C[C@@H]1[C@@H](C)C[C@@]2(C)N[C@@H]12 | 3.8 |
| C/C=C/N/C(C)=C/CC | 9.9 |
| C=C[C@@H]1N[C@]1(C)CCC | 19.7 |